Computed reactions, easiest found (gas phase, electronic energies; relative to separate molecules; products apart, ions in contact; closed-shell steps only; machine-learned potential)

**CN(N)P(C)C(F)Cl**

| product | reaction energy (kcal/mol) | barrier (kcal/mol) | kind |
|---|---|---|---|
| CN(N)P(C)(F)=CCl | -8.0 ± 0.6 | 63.6 ± 0.6 | [1,2] shift of a group |
| CN=P(C)(N)C(F)Cl | -24.3 ± 0.6 | 64.6 ± 2.1 | [1,2] shift of a group |

**C=C=C=NSN.S=C=CS**

| product | reaction energy (kcal/mol) | barrier (kcal/mol) | kind |
|---|---|---|---|
| CC#C/N=[S+]/N.S=C=C[S-] | +10.8 ± 2.1 | 15.7 ± 0.7 | hydrogen transfer between molecules |

**C=CC(N)(CC)/C(F)=C\C**

| product | reaction energy (kcal/mol) | barrier (kcal/mol) | kind |
|---|---|---|---|
| C/C=C(N)\C(F)=C/C.C=C | +18.1 ± 0.7 | 56.9 ± 0.7 | loss of ethylene |
| C/C=C(/F)[C@@]1(CC)N[C@@H]1C | +3.1 ± 0.7 | 76.2 ± 0.7 |  |
| CC[C@@]1(N)C(F)=CC[C@@H]1C | -20.4 ± 0.7 | 88.9 ± 0.8 |  |

**C/N=C1/SC1=S.OC#CC=S**

| product | reaction energy (kcal/mol) | barrier (kcal/mol) | kind |
|---|---|---|---|
| C/N=C1/SC1SC(O)=C=C=S | -43.3 ± 0.8 | 18.6 ± 0.8 | addition |
| C=NC1(/C(C=O)=C/S)SC1=S | -62.2 ± 0.8 | 29.6 ± 0.8 |  |

**C[C@@H]1CCO[C@H]1Br**

| product | reaction energy (kcal/mol) | barrier (kcal/mol) | kind |
|---|---|---|---|
| Br.CC1=COCC1 | +21.5 ± 0.5 | 34.5 ± 0.5 | loss of hydrogen bromide |
| CC(C=O)CCBr | +1.6 ± 0.5 | 63.4 ± 0.5 |  |
| C[C@H]1OCC[C@@H]1Br | +2.3 ± 0.5 | 64.0 ± 0.5 |  |
| C=C[C@@H](C)[C@@H](O)Br | +10.8 ± 0.5 | 83.6 ± 0.5 |  |
| C/C(=C\Br)CCO | +14.3 ± 0.5 | 90.8 ± 0.5 |  |

**CC1(Cl)OCCO1**

| product | reaction energy (kcal/mol) | barrier (kcal/mol) | kind |
|---|---|---|---|
| C=C1OCCO1.Cl | +23.0 ± 0.5 | 27.9 ± 0.5 | loss of hydrogen chloride |
| ClCC1OCCO1 | +10.4 ± 0.5 | 70.2 ± 0.5 |  |
| C[C@@]12OC[C@@H]1O2.Cl | +50.7 ± 0.5 | 74.9 ± 0.5 | loss of hydrogen chloride |
| C=C(Cl)OCCO | +23.0 ± 0.5 | 75.7 ± 0.5 |  |
| C1CO1.CC(=O)Cl | +30.6 ± 0.5 | 79.5 ± 0.5 |  |
| CC(=O)Cl.CC=O | +4.2 ± 0.5 | 80.5 ± 0.5 | loss of acetaldehyde |
| C[C@@H]1OC[C@H](Cl)O1 | +3.9 ± 0.5 | 99.5 ± 0.5 |  |

**C[C@@]12CC=CC[C@@]1(C)OCC2**

| product | reaction energy (kcal/mol) | barrier (kcal/mol) | kind |
|---|---|---|---|
| C=C1CC=CCC1(C)CCO | +11.7 ± 0.4 | 67.8 ± 0.5 |  |
| C=C[C@]1(C)CC=CC[C@@]1(C)O | +6.6 ± 0.4 | 95.1 ± 0.5 |  |
| C[C@@]12CC[C@H]3C[C@]1(CCO2)C3 | +6.9 ± 0.5 | 112.3 ± 0.5 |  |

**CC[C@@]12N[C@]1(CCl)O/C2=C\Br**

| product | reaction energy (kcal/mol) | barrier (kcal/mol) | kind |
|---|---|---|---|
| CCC1(/C(O)=C/Br)N=C1CCl | -10.0 ± 0.8 | 39.6 ± 0.8 |  |
| CCC1(C(=O)CBr)N=C1CCl | -19.9 ± 0.8 | 46.7 ± 0.8 |  |
| CCC1=C(CBr)O/C(=C/Cl)N1 | -37.4 ± 0.8 | 55.9 ± 0.8 |  |
| CCC(=C=CBr)NC(=O)CCl | -31.8 ± 0.8 | 56.2 ± 0.8 |  |
| CCC1(N)/C(=C/Br)O/C1=C/Cl | -9.6 ± 0.8 | 70.2 ± 0.8 |  |

**N#CC(=O)N1NO1.O/C=C/NS**

| product | reaction energy (kcal/mol) | barrier (kcal/mol) | kind |
|---|---|---|---|
| N#C[C@@](O)([C@@H](C=O)NS)N1NO1 | -28.2 ± 0.8 | 7.3 ± 0.9 | addition |
| N=C(C(=O)N1NO1)C(C=O)NS | -23.3 ± 0.8 | 16.3 ± 0.9 | addition |
| N#C[C@@](O)([C@@H](O)/C=N\S)N1NO1 | -25.2 ± 0.8 | 22.1 ± 0.9 | addition |
| N#CC(O)(N(S)/C=C/O)N1NO1 | -14.8 ± 0.8 | 26.5 ± 0.9 | addition |
| N#C/C(O)=N\[NH+]=O.O/C=C/N[S-] | -43.3 ± 2.2 | 29.8 ± 2.2 |  |

**C#C[C@@H](O)[C@H](N)C(=S)[C@H](C)N**

| product | reaction energy (kcal/mol) | barrier (kcal/mol) | kind |
|---|---|---|---|
| C#C[C@@H](O)[C@@H]1N[C@@]1(S)[C@H](C)N | +14.1 ± 0.8 | 49.3 ± 0.8 |  |
| C#C/C=C(/N)C(=S)C(C)N.O | +5.6 ± 0.8 | 64.6 ± 0.8 | loss of water |
| C=C1N[C@H](C(=S)[C@H](C)N)[C@@H]1O | -11.7 ± 0.8 | 84.8 ± 0.8 |  |

**CC1(CCO)OCCO1**

| product | reaction energy (kcal/mol) | barrier (kcal/mol) | kind |
|---|---|---|---|
| C=C(CCO)OCCO | +18.0 ± 0.4 | 66.2 ± 0.4 |  |
| C/C(=C/CO)OCCO | +18.9 ± 0.4 | 70.0 ± 0.4 |  |
| C=CC1(C)OCCO1.O | +14.7 ± 0.4 | 71.7 ± 0.4 | loss of water |
| CC(=O)CCO.CC=O | +5.0 ± 0.4 | 86.3 ± 0.4 | loss of acetaldehyde |
| C=O.CC1(C)OCCO1 | +20.0 ± 0.4 | 93.9 ± 0.4 | loss of formaldehyde |

**C/N=C(\F)CS.O=C1[C@H]2S[C@@H]12**

| product | reaction energy (kcal/mol) | barrier (kcal/mol) | kind |
|---|---|---|---|
| CN(/C(F)=C/S)[C@]1(O)[C@@H]2S[C@@H]21 | -7.6 ± 0.8 | 17.7 ± 0.8 | addition |
| CN[C@@](F)(CS)OC1=C2S[C@H]12 | +19.3 ± 0.8 | 32.0 ± 0.8 | addition |
| C=N[C@@](F)(CS)[C@]1(O)[C@@H]2S[C@@H]21 | -12.2 ± 0.8 | 42.9 ± 0.8 | addition |